Easiest reactions found, calculated (gas phase, no zero-point energy; products apart; closed-shell steps only)

Start: CC(C(C)(C)S)C1(C)CC1
  C=C(C)C(C)C1(C)CC1.S   barrier 271 ± 3 kJ/mol, reaction energy 80 ± 3 kJ/mol
  C=C[C@H](C)[C@H](C)C(C)(C)S   barrier 286 ± 3 kJ/mol, reaction energy -12 ± 3 kJ/mol
  CC(C)=S.CCC1(C)CC1   barrier 308 ± 3 kJ/mol, reaction energy 69 ± 3 kJ/mol
  C.CC(=S)C(C)C1(C)CC1   barrier 356 ± 9 kJ/mol, reaction energy 59 ± 3 kJ/mol